Lowest calculated barriers found (electronic energies, gas phase; reactants and products apart; closed-shell steps only)

**C=C(C=S)CCOCBr**
- BrCOCCC1=CSC1: barrier 36 ± 1 kcal/mol   reaction energy 5 ± 1 kcal/mol  (ring closure (ring of 4))
- C/C(=C/[S-])CC/[O+]=C/Br: barrier 53 ± 2 kcal/mol   reaction energy 46 ± 2 kcal/mol  ([1,6] hydrogen shift)
**CCC(F)(Cl)C(O)=C(C)C**
- C=C(C)/C(O)=C(/F)CC.Cl: barrier 44 ± 1 kcal/mol   reaction energy 17 ± 1 kcal/mol  (loss of hydrogen chloride)
- C/C=C(/F)C(O)=C(C)C.Cl: barrier 50 ± 1 kcal/mol   reaction energy 16 ± 1 kcal/mol  (loss of hydrogen chloride)
- CCC(F)(Cl)C(=O)C(C)C: barrier 64 ± 1 kcal/mol   reaction energy -11 ± 1 kcal/mol  ([1,3] hydrogen shift)
- C=C.CC(C)/C(O)=C(\F)Cl: barrier 67 ± 1 kcal/mol   reaction energy 32 ± 1 kcal/mol  (loss of ethylene)
- CC(C)=C=O.CCC(F)Cl: barrier 99 ± 1 kcal/mol   reaction energy 17 ± 1 kcal/mol
**C[SiH](O)BCN**
- C[SiH](O)[BH-]1C[NH2+]1: barrier 15 ± 1 kcal/mol   reaction energy -17 ± 1 kcal/mol  (ring closure (ring of 3))
**C=c1onc/c1=C\C.S=NOC1CN1**
- C[C@@H]1c2cnoc2CSN1O[C@H]1CN1: barrier -5 ± 1 kcal/mol   reaction energy -51 ± 1 kcal/mol  ([4+2] cycloaddition)
- CCc1cnoc1CN1CC1ON=S: barrier 42 ± 1 kcal/mol   reaction energy -34 ± 1 kcal/mol  (addition)
- CCc1cnoc1CC1(ON=S)CN1: barrier 47 ± 2 kcal/mol   reaction energy -43 ± 1 kcal/mol  (addition)
- CCc1cnoc1C[C@@H]1N[C@@H]1ON=S: barrier 48 ± 1 kcal/mol   reaction energy -42 ± 1 kcal/mol  (addition)
**C=C(O)CCCNO**
- C=C(O)CCC[NH2+][O-]: barrier 48 ± 1 kcal/mol   reaction energy 19 ± 1 kcal/mol  ([1,2] hydrogen shift)
- CC(=O)CCCNO: barrier 60 ± 1 kcal/mol   reaction energy -12 ± 1 kcal/mol  ([1,3] hydrogen shift)
- C=C(O)CCC=N.O: barrier 61 ± 1 kcal/mol   reaction energy -30 ± 1 kcal/mol  (loss of water)
- C=C=CCCNO.O: barrier 86 ± 1 kcal/mol   reaction energy 29 ± 1 kcal/mol  (loss of water)
- C=C=O.CCCNO: barrier 90 ± 1 kcal/mol   reaction energy 16 ± 1 kcal/mol  (loss of ketene)
**C#CCC(N)[O-]**
- [CH-]=C=CC(N)O: barrier 32 ± 1 kcal/mol   reaction energy 6 ± 1 kcal/mol  ([1,3] hydrogen shift)
- [CH-]=C(N)CC=O: barrier 34 ± 1 kcal/mol   reaction energy 8 ± 1 kcal/mol  ([1,3] shift of a group)
**C=CO/C(=C/O)SC(=O)F**
- C=CO[C@@]1(C=O)S[C@@]1(O)F: barrier 36 ± 1 kcal/mol   reaction energy 14 ± 1 kcal/mol
- C=COC1=COC(O)(F)S1: barrier 47 ± 1 kcal/mol   reaction energy 6 ± 1 kcal/mol
- C=COC(=S)C=O.O=CF: barrier 53 ± 1 kcal/mol   reaction energy 14 ± 1 kcal/mol
- C=CO/C(S)=C/OC(=O)F: barrier 53 ± 1 kcal/mol   reaction energy 0 ± 1 kcal/mol
- O=C(F)C1CS/C(=C\O)O1: barrier 61 ± 2 kcal/mol   reaction energy -16 ± 1 kcal/mol
- O=CCC(O)[C]SC(=O)F: barrier 64 ± 1 kcal/mol   reaction energy 32 ± 1 kcal/mol  ([2,3] sigmatropic shift)
**C=NCN=C=C1CN1**
- C=NCC1(C#N)CN1: barrier 11 ± 1 kcal/mol   reaction energy -46 ± 1 kcal/mol  ([3,3] sigmatropic shift)
- C#N.C=N/C=C1/CN1: barrier 39 ± 1 kcal/mol   reaction energy -10 ± 1 kcal/mol  (loss of hydrogen cyanide)
- C=N/C=N\[C]C1CN1: barrier 46 ± 1 kcal/mol   reaction energy -1 ± 1 kcal/mol  ([1,4] hydrogen shift)
- C=N/C=N\C#CCN: barrier 64 ± 1 kcal/mol   reaction energy -21 ± 1 kcal/mol
**C[C@@]1(F)O[C@@]1(C)CF**
- CC(=O)C(C)(F)CF: barrier 54 ± 1 kcal/mol   reaction energy -18 ± 1 kcal/mol
- C=C(CF)C(C)(O)F: barrier 56 ± 1 kcal/mol   reaction energy -11 ± 1 kcal/mol
- C=C1OC1(C)CF.F: barrier 63 ± 1 kcal/mol   reaction energy 28 ± 1 kcal/mol  (loss of hydrogen fluoride)
- C/C(=C/F)C(C)(O)F: barrier 64 ± 1 kcal/mol   reaction energy -10 ± 1 kcal/mol
- C=C(F)C(C)(O)CF: barrier 65 ± 1 kcal/mol   reaction energy -4 ± 1 kcal/mol
- C/C=C\F.CC(=O)F: barrier 67 ± 1 kcal/mol   reaction energy -7 ± 1 kcal/mol
- C[C@@]1(F)CO[C@@]1(C)F: barrier 69 ± 1 kcal/mol   reaction energy -7 ± 1 kcal/mol
**O=C1C=NC1F.O=C1ONCS1**
- O=C1C(F)=N[C@@H]1O[C@@H]1ONCS1: barrier 56 ± 1 kcal/mol   reaction energy 4 ± 1 kcal/mol  (addition)
**NCC1=C(F)N(O)C1**
- C=C(CN)/C(F)=N/O: barrier 20 ± 1 kcal/mol   reaction energy -26 ± 1 kcal/mol  (ring opening)
- NCC1(O)CN=C1F: barrier 45 ± 2 kcal/mol   reaction energy -46 ± 1 kcal/mol  ([1,3] shift of a group)
- NC[C@@]12CN1[C@@]2(O)F: barrier 50 ± 2 kcal/mol   reaction energy -27 ± 1 kcal/mol
- NCC1C[N+]([O-])=C1F: barrier 66 ± 1 kcal/mol   reaction energy -5 ± 1 kcal/mol  ([1,4] hydrogen shift)
**CC[C@@]1(CBr)[C@@H](C)[C@@H]1N**
- C/C=C(/CBr)C(C)CN: barrier 66 ± 1 kcal/mol   reaction energy -4 ± 1 kcal/mol
- C/C=C(\CBr)C(N)CC: barrier 73 ± 2 kcal/mol   reaction energy -6 ± 1 kcal/mol
- CC[C@@]1(CBr)[C-](C)[C@@H]1[NH3+]: barrier 78 ± 1 kcal/mol   reaction energy 67 ± 1 kcal/mol  ([1,3] hydrogen shift)
- CCC(C=N)(CC)CBr: barrier 87 ± 1 kcal/mol   reaction energy -8 ± 1 kcal/mol